Ring closure (ring of 4), calculated reaction energy (gas phase, no zero-point energy; closed-shell steps only; machine-learned potential)

(reaction energy; eV)
O=CC=C=S>>S=C1C=CO1  0.94 ± 0.02
C/C=[O+]\COC>>CC1OC[O+]1C  0.74 ± 0.01
C=C(N=O)SSNC[SiH](C)C>>C[SiH](C)CNSSC1=NOC1  -0.19 ± 0.03
C/C(Br)=C(C)\C=C\F>>CC1=C[C@@H](F)[C@]1(C)Br  0.06 ± 0.02
C=C=C(N)N=N>>C=C1NN=C1N  -0.48 ± 0.02
CC(/C=C(\F)NN)=C\F>>CC1=C[C@@](F)(NN)[C@@H]1F  0.19 ± 0.03
C=CC(=C)C(=C)CC>>C=CC1=C(CC)CC1  0.14 ± 0.01
C/C=C/C(C)=N/C>>CC1=CC(C)N1C  0.70 ± 0.02
C=C(SC(C)O)C(=C)C(C)=O>>C=C(SC(C)O)C1=C(C)OC1  0.85 ± 0.03
CO/C=C(C)\C=C/Cl>>CO[C@@H]1C(C)=C[C@H]1Cl  0.22 ± 0.02
C#CC(C)(C)N(C)C>>CC1(C)[C-]=C[N+]1(C)C  2.08 ± 0.02
C=C1NC1=C>>C1CC2=C1N2  2.73 ± 0.02